Easiest calculated reactions found for C[Si](C)(Cl)CBr, by partner (gas phase, no zero-point energy; relative to separate molecules; products apart, ions in contact; closed-shell steps only; machine-learned potential)

- furan → C[Si](C)(CBr)c1ccoc1.Cl (barrier 220 ± 3 kJ/mol, reaction energy 99 ± 3 kJ/mol)
- hydrogen sulfide → C.C[Si](S)(Cl)CBr (barrier 248 ± 2 kJ/mol, reaction energy -62 ± 2 kJ/mol)
- hydroxylamine → C[Si](C)(CBr)ON.Cl (barrier 104 ± 2 kJ/mol, reaction energy 15 ± 2 kJ/mol)
- N,N-dimethylvinylamine → CN(C)C(Br)CC[Si](C)(C)Cl (barrier 210 ± 3 kJ/mol, reaction energy -115 ± 3 kJ/mol)
- phosphaethene → C[Si](C)(Cl)CPCBr (barrier 236 ± 2 kJ/mol, reaction energy -125 ± 2 kJ/mol)
- methanethiol → C.CS[Si](C)(Cl)CBr (barrier 251 ± 2 kJ/mol, reaction energy -63 ± 2 kJ/mol)
- hydrogen chloride → C.C[Si](Cl)(Cl)CBr (barrier 198 ± 2 kJ/mol, reaction energy -100 ± 2 kJ/mol)
- vinyl alcohol → C.C=CO[Si](C)(Cl)CBr (barrier 202 ± 3 kJ/mol, reaction energy -98 ± 3 kJ/mol)
- hydrogen bromide → C.C[Si](Cl)(Br)CBr (barrier 184 ± 2 kJ/mol, reaction energy -97 ± 2 kJ/mol)
- phosphoric acid → C[Si](C)(CBr)O[P+](O)(O)O.[Cl-] (barrier 55 ± 3 kJ/mol, reaction energy -48 ± 3 kJ/mol)
- methyl vinyl ether → COC(Br)CC[Si](C)(C)Cl (barrier 230 ± 3 kJ/mol, reaction energy -106 ± 3 kJ/mol)
- 1,3-butadiene → C/C=C\CC(Br)[Si](C)(C)Cl (barrier 199 ± 9 kJ/mol, reaction energy -94 ± 3 kJ/mol)
- formic acid → C[C@@H](O)O[Si@@](C)(Cl)CBr (barrier 239 ± 3 kJ/mol, reaction energy -103 ± 3 kJ/mol)
- hydrogen cyanide → CBr.C[Si](C)(Cl)C#N (barrier 305 ± 2 kJ/mol, reaction energy -37 ± 2 kJ/mol)